Computed activation energies (gas phase, no zero-point energy; relative to separate molecules; closed-shell steps only; machine-learned potential)

product, barrier (kcal/mol)

Start: C[C@]1(Cl)CNO[C@H]1S
CC(Cl)(C=S)CNO	39 ± 1
CC(Cl)(C=O)CNS	54 ± 2
CC1=CNOC1S.Cl	57 ± 1  (loss of hydrogen chloride)
CC1=C(S)ONC1.Cl	64 ± 1  (loss of hydrogen chloride)

Start: C=C=C(CCl)[C@H](O)[C@H](C)N
C=C/C(=C\O)CCl.CC=N	50 ± 1
CC#CCCl.CC(N)C=O	50 ± 1
C#CC(=C)[C@H](O)[C@H](C)N.Cl	52 ± 1  (loss of hydrogen chloride)
C=C=C(CO)CCl.CC=N	79 ± 2
C=C=CCCl.CC(N)C=O	85 ± 1

Start: COC[OH+]B(O)C1CO1
C=[O+][B-](O)([OH+]C)C1CO1	55 ± 1
COC[OH+]/[B-](O)=C1\C[OH+]1	66 ± 1  ([1,2] hydrogen shift)

Start: CCC(CF)C[SiH3]
C=C(CC)C[SiH3].F	62 ± 1  (loss of hydrogen fluoride)
CCC1CC1.F[SiH3]	68 ± 1
CCC(C)C[SiH2]F	70 ± 1
CCCC(F)C[SiH3]	87 ± 1
CC(CF)CC[SiH3]	91 ± 1

Start: C1N[C@H]2S[C@H]2O1.O=C(O)c1conn1
O=C(O)c1conn1.SC1C=NCO1	58 ± 1

Start: O=C(O)CC(Cl)CCC[O-]
O=C(O)C/C=C/CCO.[Cl-]	16 ± 1  (loss of chloride)
O=C(O)C/C=C\CCO.[Cl-]	23 ± 1  (loss of chloride)
[O-][C@]1(O)C[C@@H](Cl)C[C@@H]1CO	50 ± 1
C1COC1.O=C(O)C[CH-]Cl	67 ± 1

Start: N/C=C1\C=NCC1
N/C=C1\[C]NCC1	74 ± 1  ([1,2] hydrogen shift)
NCC1=CN=CC1	76 ± 1  ([1,5] hydrogen shift)
N=CC1=CNCC1	78 ± 1  ([1,5] hydrogen shift)
N[C@H]1[C@@H]2CC=N[C@H]12	83 ± 1

Start: CC(=N)C#CBr.CN1C/C1=N\Cl
CC(N)=C=C(Br)C1/C(=N\Cl)N1C	49 ± 1  (addition)

Start: CC(N)CSO.FC1=C(Cl)B1
CC(N)CS[OH+]B/C(Cl)=[C-]/F	36 ± 1
CC(N)CSO/C(BCl)=C\F	61 ± 1

Start: C=C/C(=N\C)ON
C=N/C(=C\C)ON	41 ± 1  ([1,5] hydrogen shift)
C=CC(=O)N(C)N	47 ± 1  ([1,3] shift of a group)
C=C[C]NC.N=O	73 ± 1

Start: O=C1OCCC1P
O[C@]12OCC[C@H]1P2	47 ± 1
O=C1PC1CCO	61 ± 1
POC1=CCCO1	62 ± 1  ([1,3] shift of a group)
O=C=CCCOP	74 ± 1
OC1=C(P)CCO1	74 ± 1  ([1,3] hydrogen shift)
O=C=C(P)CCO	78 ± 1
O=CCC(P)C=O	82 ± 1
C=CC(P)C(=O)O	85 ± 1
O=CC1CCOP1	90 ± 1

Start: CCOC1=C(Cl)C1C
C/C=C(\[C]Cl)OCC	27 ± 1  (ring opening)
C=C.C[C@H]1C(=O)[C@H]1Cl	47 ± 1  (loss of ethylene)
C=C.C[C@H]1C(=O)[C@@H]1Cl	47 ± 1  (loss of ethylene)
C=C.CC1C(O)=C1Cl	68 ± 1  (loss of ethylene)